Lowest calculated barriers found (gas phase, no zero-point energy; products apart; closed-shell steps only; machine-learned potential)

**C/C=C(\COC)NC**

| product | barrier (kcal/mol) | reaction energy (kcal/mol) |
|---|---|---|
| C=C(CC)NC.C=O | 52.4 ± 0.6 | +8.5 ± 0.6 |
| CC/C(COC)=N/C | 65.6 ± 0.6 | -0.5 ± 0.6 |
| C/[C-]=C(\COC)[NH2+]C | 69.8 ± 0.6 | +63.8 ± 0.6 |
| C/C=C(\CO)N(C)C | 78.3 ± 0.6 | -2.1 ± 0.6 |
| CC=C=NC.[CH2-][OH+]C | 103.8 ± 0.6 | +114.8 ± 0.6 |

---

**CC(=O)NC1=CC1**

| product | barrier (kcal/mol) | reaction energy (kcal/mol) |
|---|---|---|
| C=C[C]NC(C)=O | 30.0 ± 0.5 | +11.1 ± 0.5 |
| CC=C=NC(C)=O | 72.3 ± 0.8 | -19.2 ± 0.5 |
| C=C/C=N\C(C)=O | 76.0 ± 0.6 | -27.2 ± 0.5 |
| C=C=O.N=C1CC1 | 76.7 ± 0.6 | +24.2 ± 0.5 |
| C.O=C=NC1=CC1 | 86.2 ± 0.5 | +17.2 ± 0.5 |

---

**CS(=O)(=O)C1C=C1F**

| product | barrier (kcal/mol) | reaction energy (kcal/mol) |
|---|---|---|
| CS1(=O)=CC(F)=CO1 | 42.6 ± 2.1 | +2.3 ± 0.6 |
| C=S(=O)(O)C1C=C1F | 63.0 ± 0.6 | +46.4 ± 0.6 |

---

**CC1N=C1/N=C1/CN1Cl**

| product | barrier (kcal/mol) | reaction energy (kcal/mol) |
|---|---|---|
| C=N/C(Cl)=N/C1=NC1C | 30.1 ± 0.7 | -47.9 ± 0.6 |
| CC(Cl)N=C=NC1=NC1 | 35.3 ± 2.1 | -50.9 ± 0.6 |
| CC1/C(=N/C2=NC2)N1Cl | 36.8 ± 0.8 | -0.8 ± 0.6 |
| C/C=N/C(Cl)=N/C1=NC1 | 38.1 ± 2.1 | -51.7 ± 0.6 |

---

**CC#CC1=CC1P(C)C**

| product | barrier (kcal/mol) | reaction energy (kcal/mol) |
|---|---|---|
| CC1=C=C=CC1P(C)C | 62.6 ± 0.6 | +28.3 ± 2.1 |
| CC=C=C1C=C1P(C)C | 76.4 ± 0.7 | +4.9 ± 0.6 |

---

**CN(C)CSCS(C)(=O)=O**

| product | barrier (kcal/mol) | reaction energy (kcal/mol) |
|---|---|---|
| CN(C)CSC=S(C)(=O)O | 63.5 ± 0.7 | +45.5 ± 0.7 |
| C=S(=O)(O)CSCN(C)C | 67.2 ± 0.7 | +49.1 ± 0.7 |
| C=S(C)(=O)O.CN(C)C=S | 77.8 ± 0.7 | +48.9 ± 0.7 |
| CN(C)C1SCS1(C)(=O)O | 80.1 ± 0.7 | +54.2 ± 0.7 |

---

**CSCSCC(C)=O**

| product | barrier (kcal/mol) | reaction energy (kcal/mol) |
|---|---|---|
| C=C(C)O.CSC=S | 47.0 ± 0.6 | +22.0 ± 0.6 |
| CSCS/C=C(\C)O | 62.2 ± 0.6 | +8.5 ± 0.6 |
| C=C(O)CSCSC | 68.9 ± 0.6 | +11.0 ± 0.6 |
| C.CSCSC=C=O | 85.1 ± 0.6 | +25.1 ± 0.6 |
| C=C=O.CSCSC | 87.9 ± 0.6 | +27.5 ± 0.6 |

---

**CC(=O)NCSCCc1ccccc1**

| product | barrier (kcal/mol) | reaction energy (kcal/mol) |
|---|---|---|
| C=NC(C)=O.SCCc1ccccc1 | 65.7 ± 1.0 | +34.3 ± 1.0 |
| C.O=C=NCSCCc1ccccc1 | 88.7 ± 1.0 | +19.7 ± 1.0 |
| CC(=O)N1CSCC[C@@H]2C=CC=C[C@H]21 | 94.6 ± 1.0 | +28.7 ± 1.0 |